Lowest calculated barriers found (gas phase, no zero-point energy; reactants and products apart; closed-shell steps only; machine-learned potential)

reactant: O=C1OC(=O)C1=S
product: O=C=C=S.O=C=O
barrier: 34 ± 2 kcal/mol
reaction energy: 13 ± 2 kcal/mol

reactant: O=C1OC(=O)C1=S
product: O=C1OC12SC2=O
barrier: 40 ± 1 kcal/mol
reaction energy: 35 ± 1 kcal/mol

* * *

reactant: C=CCC1C=CCC1.P
product: C=CC[C@H]1CC[C@@H](P)C1
barrier: 45 ± 1 kcal/mol
reaction energy: -23 ± 1 kcal/mol

reactant: C=CCC1C=CCC1.P
product: C[C@H](P)C[C@@H]1C=CCC1
barrier: 46 ± 2 kcal/mol
reaction energy: -25 ± 1 kcal/mol

reactant: C=CCC1C=CCC1.P
product: PCCCC1C=CCC1
barrier: 48 ± 1 kcal/mol
reaction energy: -25 ± 1 kcal/mol

* * *

reactant: CC(=O)O.CCC1C=CCC1
product: CC[C@H]1CC[C@H](OC(C)=O)C1
barrier: 33 ± 1 kcal/mol
reaction energy: -16 ± 1 kcal/mol

reactant: CC(=O)O.CCC1C=CCC1
product: CC[C@H]1CCC[C@@H]1OC(C)=O
barrier: 33 ± 1 kcal/mol
reaction energy: -15 ± 1 kcal/mol

reactant: CC(=O)O.CCC1C=CCC1
product: CC[C@H]1CCC[C@H]1OC(C)=O
barrier: 45 ± 1 kcal/mol
reaction energy: -15 ± 1 kcal/mol

reactant: CC(=O)O.CCC1C=CCC1
product: CC[C@H]1CC[C@H](C(=O)O)[C@@H]1C
barrier: 87 ± 1 kcal/mol
reaction energy: -23 ± 1 kcal/mol

* * *

reactant: NC(=O)C1C=CCC1.NN
product: NN[C@](N)(O)[C@@H]1C=CCC1
barrier: 44 ± 1 kcal/mol
reaction energy: -2 ± 1 kcal/mol

reactant: NC(=O)C1C=CCC1.NN
product: NN[C@H]1CC[C@@H](C(N)=O)C1
barrier: 47 ± 1 kcal/mol
reaction energy: -21 ± 1 kcal/mol

reactant: NC(=O)C1C=CCC1.NN
product: NN[C@H]1CCC[C@H]1C(N)=O
barrier: 51 ± 1 kcal/mol
reaction energy: -20 ± 1 kcal/mol

* * *

reactant: C=CCC1C=CCC1.O=[O+][O-]
product: C1=C[C@H](C[C@@H]2COOO2)CC1
barrier: 3 ± 1 kcal/mol
reaction energy: -57 ± 1 kcal/mol

reactant: C=CCC1C=CCC1.O=[O+][O-]
product: C=CC[C@H]1C=C[C@@H](OOO)C1
barrier: 18 ± 2 kcal/mol
reaction energy: -47 ± 1 kcal/mol

* * *

reactant: C#[N+][O-].OCC1C=CCC1
product: OC[C@H]1CC[C@@H]2ON=C[C@H]12
barrier: 13 ± 1 kcal/mol
reaction energy: -47 ± 1 kcal/mol

reactant: C#[N+][O-].OCC1C=CCC1
product: OCC1(/C=N\O)C=CCC1
barrier: 47 ± 2 kcal/mol
reaction energy: -32 ± 1 kcal/mol

reactant: C#[N+][O-].OCC1C=CCC1
product: O/N=C\[C@H](O)[C@H]1C=CCC1
barrier: 54 ± 1 kcal/mol
reaction energy: -35 ± 1 kcal/mol

* * *

reactant: CC(C)=CSC(C)(C)C
product: C=C(C)C.CC(C)C=S
barrier: 50 ± 1 kcal/mol
reaction energy: 25 ± 1 kcal/mol

reactant: CC(C)=CSC(C)(C)C
product: CC(C)=CSCC(C)C
barrier: 93 ± 1 kcal/mol
reaction energy: 2 ± 1 kcal/mol

* * *

reactant: CC1C=CCC1.S
product: C[C@H]1CCC[C@H]1S
barrier: 43 ± 1 kcal/mol
reaction energy: -19 ± 1 kcal/mol

reactant: CC1C=CCC1.S
product: C[C@H]1CC[C@@H](S)C1
barrier: 44 ± 1 kcal/mol
reaction energy: -19 ± 1 kcal/mol

reactant: CC1C=CCC1.S
product: C[C@H]1CC[C@H](S)C1
barrier: 48 ± 1 kcal/mol
reaction energy: -19 ± 1 kcal/mol

reactant: CC1C=CCC1.S
product: C[C@H]1CCC[C@@H]1S
barrier: 48 ± 1 kcal/mol
reaction energy: -20 ± 1 kcal/mol

reactant: CC1C=CCC1.S
product: CCC(C)/C=C\S
barrier: 92 ± 1 kcal/mol
reaction energy: -5 ± 1 kcal/mol